[1,2] hydrogen shift: 10 computed examples (gas phase, no zero-point energy; closed-shell steps only; ±2 kJ/mol)

reaction energy in kJ/mol
C/N=C(\F)[C]NBr>>C/N=C(F)/C=N\Br  -97
CN1CC(F)=N1>>C[N+]1=CC(F)[N-]1  111
ON1[C@H]2C[C@]1(F)PO2>>[O-][NH+]1C2CC1(F)PO2  99
C#CCC(=O)N(O)CO>>C#CCC(=O)[NH+]([O-])CO  113
CNCC(C)/C(Cl)=N/O>>CNCC(C)/C(Cl)=[NH+]/[O-]  53
CC1ON=CN1C>>CC1ON[C]N1C  103
CC(C)C1(C)C[SiH2]N=N1>>CC(C)C1(C)C[SiH]=[NH+][N-]1  85
NC1CON=CN1CF>>NC1CON[C]N1CF  107
C=C1[C@H]2C=N[C@]1(F)C2>>C=C1[C@H]2[C]N[C@]1(F)C2  141
C=C1C=NOC1C>>C=C1[C]NOC1C  148